Addition, calculated (gas phase, electronic energies; relative to separate molecules; closed-shell steps only; machine-learned potential)

barrier, reaction energy in kcal/mol
C=C1NNC1Cl.CB1CC(=O)C1 | CB1CC(O)(CC2=NNC2Cl)C1 | 18.2 ± 0.8 | -21.2 ± 0.8
C1NN2CC2O1.O=C1N=CC=N1 | O=c1[nH]ccn1[C@@H]1NN2C[C@@H]2O1 | 30.1 ± 2.2 | -49.3 ± 0.8
CC(C)=NC=O.O=C(CO)CBr | CC(C)(/N=C\O)C(Br)C(=O)CO | 36.2 ± 0.9 | -12.7 ± 0.8
C=CCC(N)=O.CC/C(O)=N\O | C=C/C=C(/N)OC(O)(CC)NO | 38.5 ± 0.9 | 12.8 ± 0.8
C/C=C1/CCO1.C=C1CC12CO2 | CC[C@@]1(CC2=C[C@]23CO3)CCO1 | 43.1 ± 0.5 | -19.2 ± 0.5
C/C=C/C1=CN1.CC(O)ONO | CC[C@@H](O[C@H](C)ONO)C1=CN1 | 60.5 ± 0.8 | -13.7 ± 0.8